Computed barriers and reaction energies (electronic energies, gas phase; reactants and products apart; ±3 kJ/mol)

reactant: OC1=C[C][S:1][CH2:2]1
product: OC(C=C=[S:1])=[CH2:2]
bonds: broken S1-C2
reaction energy: -67 kJ/mol
barrier: 83 kJ/mol

reactant: OC1=C[C][S:1][CH2:2]1
product: OC1=CC#[SH:1]=[CH:2]1
bonds: broken C2-H3; formed S1-H3
reaction energy: 121 kJ/mol
barrier: 201 kJ/mol

---

reactant: C/C([C@@H](O)[SH:2])=[N:1]\[C@H](C)N
product: C/C([C@@H](O)[S-:2])=[NH+:1]\[C@H](C)N
bonds: broken S2-H3; formed N1-H3
reaction energy: 60 kJ/mol
barrier: 69 kJ/mol

reactant: C/C(=N\[C@H](C)N)[C@@H:1]([OH:2])[SH:3]
product: C/C(=N\C(C)N)[CH:1]=[S:3].[OH2:2]
bonds: broken C1-O2, S3-H4; formed O2-H4
reaction energy: 57 kJ/mol
barrier: 192 kJ/mol

reactant: C/C(=N\[C@H](C)N)[C@@H:1]([OH:2])[SH:3]
product: C/C(=N\C(C)N)[CH:1]=[O:2].[SH2:3]
bonds: broken C1-S3, O2-H4; formed S3-H4
reaction energy: 56 kJ/mol
barrier: 220 kJ/mol

reactant: C/C(=N\[C@H:1]([CH3:2])[NH2:3])[C@@H](O)S
product: C/C(=N\[CH:1]=[CH2:2])C(O)S.[NH3:3]
bonds: broken C1-N3, C2-H4; formed N3-H4
reaction energy: 72 kJ/mol
barrier: 326 kJ/mol

reactant: N[C@H:2](/N=C(/[C@@H](O)S)[CH3:1])[CH3:3]
product: N/[CH:2]=N\C(C(O)S)=[CH2:1].[CH4:3]
bonds: broken C1-H4, C2-C3; formed C3-H4
reaction energy: 63 kJ/mol
barrier: 352 kJ/mol

---

reactant: C[C@H]1C[Si@@H:1]2CN(P)[C@:2]12C
product: CC1C[SiH-:1]C[N+](P)=[C:2]1C
bonds: broken Si1-C2
reaction energy: 93 kJ/mol
barrier: 135 kJ/mol

reactant: C[C@H]1C[Si@@H]2C[N:1](P)[C@:2]12[CH3:3]
product: C[C@H]1C[Si@H](C[NH:1]P)[C:2]1=[CH2:3]
bonds: broken N1-C2, C3-H4; formed N1-H4
reaction energy: -14 kJ/mol
barrier: 271 kJ/mol

reactant: C[C@H]1C[Si@@H:1]2CN(P)[C@:2]12[CH3:3]
product: C[C@H]1C[Si@@H:1]2CN(P)[C@H:2]1[CH2:3]2
bonds: broken Si1-C2, C3-H4; formed Si1-C3, C2-H4
reaction energy: -122 kJ/mol
barrier: 307 kJ/mol

---

reactant: Br[C@@]12CS[C@@H]1[CH2:4]2.C=C1[O:1][CH:2]1[SiH3:3]
product: C=C([OH:1])[CH2:2][SiH2:3][C@H:4]1[C@H]2SC[C@]21Br
bonds: broken O1-C2, Si3-H5, C4-H6; formed O1-H6, C2-H5, Si3-C4
reaction energy: -253 kJ/mol
barrier: 176 kJ/mol